Calculated reactions, lowest barriers found (gas phase, no zero-point energy; products apart; machine-learned potential, ±0.6 kcal/mol)

C/C=N/C(O)C(C)=C=N

| product | reaction energy (kcal/mol) | barrier (kcal/mol) | kind |
|---|---|---|---|
| CC(=C=N)C=O.CC=N | 7.1 | 44.0 |  |
| C/C=N/C=O.CC=C=N | 11.1 | 64.3 |  |